Calculated relative energies of isomers, kcal/mol (gas phase, electronic energies; best shapes found; from a machine-learned potential, ±0.6 kcal/mol)

C=C(C)n1cccc1 < C=CCn1cccc1 < c1ccn(C2CC2)c1 < C1=CC(C2CC2)N=C1 < C1=CC2CCC=[N+]2[CH-]1 < C1=CC[N+](=C2CC2)[CH-]1
0, 5, 11, 21, 34, 67

CC(=O)CC(O)(O)CCl < C=C(O)CC(O)(O)CCl < C/C(O)=C/C(O)(O)CCl < C[C@@]1(O)C[C@@](O)(CCl)O1
0, 11, 12, 13

CC(=C=C=O)/C=C\N < C=C1[C@H](N)[C@H]1C=C=O < C[C@@]12C(=C=O)[C@@H]1[C@H]2N < C[C@]12C(=[NH2+])[C@H]1/C2=C\[O-]
0, 27, 42, 77

CC(=O)OCC(O)(O)S < CC(=O)OC(O)(S)CO < C[C@@]1(O)OC[C@](O)(S)O1
0, 4, 8